Lowest calculated barriers found (gas phase, electronic energies; products apart; machine-learned potential, ±2 kJ/mol)

{
 "reactant": "CSC(=O)OC(N)F",
 "reactions_kj_mol": [
  {
   "product": "CSC(=O)O.N=CF",
   "barrier": 110,
   "reaction_energy": 62
  },
  {
   "product": "CSC(=O)F.NC=O",
   "barrier": 176,
   "reaction_energy": 17
  },
  {
   "product": "CSC(=O)OC=N.F",
   "barrier": 189,
   "reaction_energy": 70,
   "type": "loss of hydrogen fluoride"
  }
 ]
}